Loss of propene, calculated barrier and reaction energy (gas phase, no zero-point energy; products apart; closed-shell steps only)

(barrier, reaction energy; kJ/mol)
C/C=C/O/C(C)=C(/C)[SiH2]C>>C/[SiH]=C(/C)C(C)=O.C=CC  260 ± 3  79 ± 3
C/C(N)=C(/C)SC(C)C>>C=CC.CC(=S)C(C)N  217 ± 3  112 ± 3
C=C(CCC)OC(C)C>>C=CC.CCCC(C)=O  202 ± 2  30 ± 2
C/C=C/C(=N)S>>C=CC.N=C=S  242 ± 9  38 ± 2
CCCOC(=S)N=S>>C=CC.O=C(S)N=S  178 ± 9  60 ± 9
CCCNC(=O)C#CS>>C=CC.NC(=O)C#CS  359 ± 3  84 ± 3
C/C=C/C(=N)S>>C=CC.N#CS  323 ± 2  73 ± 2
CCCN=C=C(F)SC>>C=CC.CSC(F)C#N  160 ± 3  -27 ± 3